Calculated reactions, lowest barriers found (electronic energies, gas phase; relative to separate molecules; products apart, ions in contact; from a machine-learned potential)

# C=[N+](C)[O-].O/C=C/Cl
1. CN1C[C@@H](Cl)[C@H](O)O1; reaction energy -38.8 ± 0.6 kcal/mol; activation energy 9.6 ± 0.6 kcal/mol

# C#C/C=C/O.C=[N+](C)[O-]
1. CN1CC(/C=C/O)=CO1; reaction energy -46.3 ± 0.6 kcal/mol; activation energy 17.0 ± 0.7 kcal/mol
2. C#CC(C=O)[N+](C)(C)[O-]; reaction energy -3.3 ± 0.6 kcal/mol; activation energy 26.8 ± 0.6 kcal/mol

# C=[N+](C)[O-].O/C=C\Cl
1. CN1C[C@@H](Cl)[C@@H](O)O1; reaction energy -33.1 ± 0.6 kcal/mol; activation energy 17.1 ± 0.6 kcal/mol
2. CN1C[C@@H](O)[C@@H](Cl)O1; reaction energy -29.9 ± 0.6 kcal/mol; activation energy 19.6 ± 0.6 kcal/mol
3. C=[N+](C)O/C=C/O.[Cl-]; reaction energy 17.4 ± 0.6 kcal/mol; activation energy 43.9 ± 0.6 kcal/mol

# C/C=C/O.C=[N+](C)[O-]
1. C[C@@H]1CN(C)O[C@H]1O; reaction energy -36.1 ± 0.6 kcal/mol; activation energy 17.6 ± 0.6 kcal/mol

# C=[N+](C)[O-].O/C=C\CCO
1. CN(O)CO/C=C\CCO; reaction energy -10.9 ± 0.7 kcal/mol; activation energy 8.6 ± 0.7 kcal/mol
2. CN1C[C@@H](O)[C@@H](CCO)O1; reaction energy -27.2 ± 0.7 kcal/mol; activation energy 22.3 ± 0.7 kcal/mol
3. C[N+](C)([O-])C(C=O)CCO; reaction energy -11.8 ± 0.7 kcal/mol; activation energy 29.0 ± 0.7 kcal/mol
4. O.[CH]N(C)OCC/C=C\O; reaction energy 30.3 ± 0.7 kcal/mol; activation energy 88.2 ± 0.7 kcal/mol

# O/C=C/c1cccs1.O=[O+][O-]
1. O[C@@H]1OOO[C@H]1c1cccs1; reaction energy -57.5 ± 0.8 kcal/mol; activation energy -0.3 ± 0.8 kcal/mol
2. O/C=C/C12C=C[CH-][S+]1OOO2; reaction energy 0.2 ± 0.8 kcal/mol; activation energy 13.1 ± 2.1 kcal/mol

# C[Si](C)(C)/C=C/O.O=[O+][O-]
1. C[Si](C)(C)[C@@H]1OOO[C@H]1O; reaction energy -55.8 ± 1.0 kcal/mol; activation energy 1.9 ± 0.8 kcal/mol

# O/C=C/c1ccc(Cl)cc1.O=[O+][O-]
1. O/C=C/[C@@]12C=CC(Cl)=C[C@@H]1OOO2; reaction energy -20.8 ± 0.9 kcal/mol; activation energy 13.1 ± 0.9 kcal/mol
2. O/C=C/C1=C[C@@H]2OOO[C@]2(Cl)C=C1; reaction energy -25.3 ± 0.9 kcal/mol; activation energy 14.2 ± 0.9 kcal/mol